Ring closure (ring of 5), calculated barrier and reaction energy (gas phase, electronic energies; closed-shell steps only; machine-learned potential)

(barrier, reaction energy; kcal/mol)
C=NC(=C)C1=CC=CC1=C → C=NC1=C2C=CC=C2CC1: 34.2 ± 0.7, -15.1 ± 0.7
BOC(=C)C(=O)N=O → C=C1O[BH2-][N+](=O)C1=O: 3.5 ± 2.1, -7.9 ± 2.1
C=C(C=S)[SiH2]N(C)N → CN1[NH2+]C/C(=C\[S-])[SiH2]1: 29.2 ± 0.6, 18.8 ± 0.6
C=CC(=C)OC(=C)CC → C=C[C-]1CCC(CC)=[O+]1: 63.2 ± 2.0, 21.9 ± 2.0
C=C(O)C(=O)C(C)O → CC1[OH+]CC(O)=C1[O-]: 65.9 ± 0.3, 65.4 ± 0.3
C=[N+](C(C)C)[B-](C)(C)/C=N/C → CC(C)N1C[N+](C)=C[B-]1(C)C: 8.7 ± 0.8, -0.6 ± 0.8
N/C=C(/O)C(F)=C=S → OC1=C[NH2+]C([S-])=C1F: 3.9 ± 0.6, -5.5 ± 0.6